Loss of hydrogen cyanide: 9 computed examples (electronic energies, gas phase; products apart; closed-shell steps only; machine-learned potential)

barrier, reaction energy in kJ/mol
C1=NPCO1 → C#N.C1OP1: 326 ± 2, 132 ± 1
C[C@H]1CCSC[C@]1(Br)C=N → C#N.C[C@H]1CCSC[C@H]1Br: 413 ± 3, 34 ± 3
CC/C(CC=N)=C(\Br)CS → C#N.C=C(CC)C(Br)CS: 190 ± 3, 39 ± 3
C=C(OCCl)C(C)C=N → C#N.C=C(CC)OCCl: 425 ± 3, 35 ± 3
C=C(OCCl)C(C)C=N → C#N.C/C=C(\C)OCCl: 182 ± 3, 36 ± 3
C=NC1(Br)C(P)=C1CS → C#N.PC1=C(Br)C1CS: 236 ± 3, 56 ± 3
C[C@H]1[C@H](Br)[C@@H](C)[C@@H]1C=N → C#N.C[C@H]1C[C@@H](C)[C@@H]1Br: 428 ± 3, 45 ± 3
CC(C)(O)CC(N)C=N → C#N.CC(C)(O)CCN: 421 ± 9, 60 ± 3
C=NC(O)C(=C)C → C#N.CC(C)=CO: 180 ± 2, 5 ± 2